Lowest calculated barriers found (electronic energies, gas phase; reactants and products apart; closed-shell steps only; from a machine-learned potential, ±0.6 kcal/mol)

C=C(CSC)C(C)N
  C=C(C)C(C)N.C=S   barrier 41.2 kcal/mol, energy change 26.2 kcal/mol
  C=CC(=C)CSC.N   barrier 73.7 kcal/mol, energy change 14.1 kcal/mol
  C=CCSC.CC=N   barrier 102.8 kcal/mol, energy change 20.3 kcal/mol

* * *

C#CC(=N)SC.C#CC(C)(N)N
  C=C=C(NC#CC(C)(N)N)SC   barrier 67.4 kcal/mol, energy change -10.4 kcal/mol